[1,4] hydrogen shift: 15 computed examples (gas phase, electronic energies; closed-shell steps only)

barrier in kJ/mol
- C=CC([O-])(C=C)c1ccc(OC)cc1 → C=CC(O)(C=C)c1[c-]cc(OC)cc1: 77 ± 2
- N#C[CH-]c1ccco1 → N#CCc1cc[c-]o1: 447 ± 2
- C=CC([O-])(C=C)c1ccc(C)cc1 → C=CC(O)(C=C)c1[c-]cc(C)cc1: 83 ± 2
- C=CC([O-])(C=C)c1ccc(OC)cc1 → [CH-]=CC(O)(C=C)c1ccc(OC)cc1: 97 ± 2
- C=CC([O-])(C=C)C(=O)OC → [CH-]=CC(O)(C=C)C(=O)OC: 87 ± 2
- COC#CN(S)CPC → COC=C=[N+]([S-])CPC: 132 ± 3
- N#C[CH-]O → N=C=C[O-]: 237 ± 8
- N#C[CH-]CCO → N#CCCC[O-]: 29 ± 2
- C=CC([O-])(C#CC)C=C → [CH-]=CC(O)(C#CC)C=C: 86 ± 2
- CN1COC1C=S → C[N+]1=COC1C[S-]: 217 ± 2
- SN1C=CCC1 → [S-][N+]1=CCCC1: 206 ± 2
- C=CC([O-])(C=C)C(=C)C → [CH-]=C(C)C(O)(C=C)C=C: 92 ± 2
- C#CCC(O)CN=[N+]=[N-] → C#CCC(O)/C=N/N=N: 256 ± 3
- C=CC([O-])(C=C)COC → [CH-]=CC(O)(C=C)COC: 93 ± 2
- N#C[CH-]c1cccs1 → N#CCc1cc[c-]s1: 475 ± 2